Partners for C=Cc1ccncc1: lowest calculated barriers found (gas phase, electronic energies; relative to separate molecules; from a machine-learned potential, ±0.7 kcal/mol)

phosphaethene: C=CC1=C[C@H]2CP[C@@H]1C=N2, barrier 13.0 kcal/mol, ΔE -16.2 kcal/mol
hydrogen fluoride: CC(F)c1ccncc1, barrier 48.2 kcal/mol, ΔE -13.4 kcal/mol
ammonia: NCCc1ccncc1, barrier 48.5 kcal/mol, ΔE -13.7 kcal/mol
nitrone: CN1CCC(c2ccncc2)O1, barrier 10.1 kcal/mol, ΔE -30.1 kcal/mol
methylborane: CBC(C)c1ccncc1, barrier -3.3 kcal/mol, ΔE -32.9 kcal/mol
hydrogen cyanide: C1=CC2=CCC=NC2C=N1, barrier 34.9 kcal/mol, ΔE +3.0 kcal/mol